[1,5] hydrogen shift, calculated (gas phase, no zero-point energy; closed-shell steps only)

(barrier, reaction energy; kcal/mol)
C=C(C)/C(C)=C(/O)[SiH3]>>CC(C)=C(C)C(O)=[SiH2]  60.6 ± 2.1  22.4 ± 0.6
C=C=C=C(C)CSCO>>C=C(C#CC)CSCO  67.7 ± 0.6  -9.7 ± 0.6
COC(=N)C1=CNCC1>>CO/C(N)=C1/C=NCC1  80.0 ± 0.7  9.1 ± 0.6
CC#C/C=C(\O)CBr>>CC=C=C/C(O)=C/Br  80.3 ± 0.6  6.2 ± 0.6
[NH+]#CCC1CO1>>N#CCC1C[OH+]1  23.0 ± 0.4  4.2 ± 0.4
[NH+]#CCc1ccco1>>N#CCc1ccc[oH+]1  34.4 ± 0.6  23.8 ± 0.6
CC#C/C=C(\O)CBr>>CC=C=CC(=O)CBr  39.7 ± 0.6  -3.4 ± 0.6
CN(C)CC#[NH+]>>C=[N+](C)C[C]N  25.1 ± 0.5  8.8 ± 0.4
C/C=C(/C)C#CC=N>>C=CC(C)=C=CC=N  48.4 ± 0.6  0.0 ± 0.6
CC(=O)/C=C\P>>C/C(O)=C/C=P  20.8 ± 0.4  3.9 ± 0.4
CC(=O)/C(Cl)=C(/C)N>>CC(=N)/C(Cl)=C(/C)O  8.6 ± 0.6  6.3 ± 0.6
CC(O)(S)CCN=N>>CC(O)([S-])CC[NH+]=N  26.2 ± 0.6  24.6 ± 0.6
C/C([SiH3])=C(/C#CN)OP>>CC(=[SiH2])C(=C=CN)OP  32.3 ± 0.6  13.2 ± 0.6
C=NC(/C=C\F)=C/C>>C=C/C(=C\CF)N=C  38.7 ± 0.6  -0.2 ± 0.6
OCC1=C(F)C=CC1Cl>>OCC1=C(Cl)CC=C1F  32.6 ± 0.6  -2.4 ± 0.6
Cc1noc(C)c1C>>C=C1ONC(C)=C1C  101.5 ± 0.6  28.8 ± 0.6
N#Cc1ccc(/C=C\P)cc1>>N#CC1=CC/C(=C/C=P)C=C1  58.2 ± 2.1  25.1 ± 0.8
CCOCC1=CBOC=C1>>CCOCC1=CCOB=C1  86.6 ± 0.7  59.4 ± 0.7
CC1=C(C=O)ONCC1N>>C=C1/C(=C\O)ONCC1N  38.1 ± 0.7  13.4 ± 0.7
C#C/C=C\P>>C=C=CC=P  32.4 ± 0.4  -3.8 ± 0.4
C/C=C(C(N)=O)\C(=C\O)NC>>C=C/C(C(N)=O)=C(\CO)NC  39.7 ± 0.8  1.5 ± 0.8
CC1=C(Br)NC(C)C=C1>>CC1=CCC(C)N=C1Br  44.7 ± 0.6  -4.9 ± 0.6
CC(=O)CC#[NH+]>>CC(=[OH+])CC#N  22.7 ± 0.4  3.2 ± 0.4
C=C=C(/C=C/C)CBr>>C=C/C=C(\C=C)CBr  70.7 ± 0.6  -12.8 ± 0.6
CC1=NC(=S)C1C>>C=C1N=C(S)C1C  67.6 ± 0.5  7.0 ± 0.5